Computed reactant, transition state and product (gas phase, no zero-point energy; machine-learned potential, ±0.7 kcal/mol)

C#CC(C)(C)C(C)NC=O → C#CC(C)(C)C(C)/N=C/O ([1,3] hydrogen shift)

Start (Å)
C 2.523 1.206 1.281
C 1.634 0.468 0.930
C 0.536 -0.405 0.490
C 0.957 -1.121 -0.797
C 0.250 -1.430 1.592
C -0.708 0.505 0.264
C -1.959 -0.264 -0.129
N -0.401 1.573 -0.673
C -0.772 1.667 -1.972
O -0.341 2.504 -2.741
H 3.314 1.844 1.586
H 1.144 -0.410 -1.599
H 1.874 -1.681 -0.621
H 0.188 -1.823 -1.115
H -0.474 -2.167 1.251
H -0.136 -0.942 2.487
H 1.167 -1.952 1.860
H -0.908 0.983 1.227
H -2.781 0.428 -0.302
H -2.248 -0.931 0.678
H -1.821 -0.862 -1.029
H 0.339 2.205 -0.405
H -1.523 0.928 -2.278

Saddle point (Å), 45 kcal/mol above the start
C 2.480 1.237 1.324
C 1.601 0.494 0.965
C 0.541 -0.435 0.549
C 1.040 -1.264 -0.638
C 0.227 -1.355 1.735
C -0.713 0.400 0.179
C -1.884 -0.439 -0.313
N -0.342 1.410 -0.791
C -0.973 1.860 -1.832
O -0.268 2.789 -2.373
H 3.253 1.899 1.629
H 1.218 -0.631 -1.505
H 1.974 -1.758 -0.376
H 0.312 -2.030 -0.901
H -0.490 -2.125 1.452
H -0.176 -0.785 2.571
H 1.138 -1.848 2.068
H -1.012 0.915 1.097
H -2.764 0.188 -0.449
H -2.141 -1.212 0.406
H -1.653 -0.914 -1.266
H 0.419 2.379 -1.320
H -1.934 1.549 -2.228

Product (Å), 12 kcal/mol from the start
C 2.476 1.055 1.655
C 1.602 0.399 1.145
C 0.540 -0.444 0.578
C 1.073 -1.160 -0.665
C 0.147 -1.479 1.640
C -0.671 0.469 0.233
C -1.917 -0.309 -0.173
N -0.218 1.472 -0.720
C -0.833 1.669 -1.800
O -0.408 2.587 -2.692
H 3.242 1.646 2.091
H 1.390 -0.442 -1.419
H 1.929 -1.778 -0.396
H 0.308 -1.808 -1.092
H -0.528 -2.226 1.225
H -0.339 -1.000 2.490
H 1.037 -1.988 2.002
H -0.901 1.013 1.153
H -2.746 0.374 -0.351
H -2.222 -0.985 0.621
H -1.759 -0.896 -1.079
H 0.387 2.978 -2.308
H -1.731 1.174 -2.155

Bond lengths, start to saddle to product (Å; atoms in order): N8-H22 1.01, 1.34, 2.27; O10-H22 2.45, 1.32, 0.97